Calculated reactions (gas phase, electronic energies; relative to the pair in contact; machine-learned potential, ±3 kJ/mol)

{
  "reactant": "C=CC(=O)CCCl.CC(=O)[O-]",
  "reactions_kj_mol": [
    {
      "product": "CC(=O)OC/C=C(\\[O-])CCCl",
      "barrier": 52,
      "type": "addition"
    },
    {
      "product": "C=C/C([O-])=C/CCl.CC(=O)O",
      "barrier": 67,
      "type": "hydrogen transfer between molecules"
    },
    {
      "product": "C=CC(=O)CCOC(C)=O.[Cl-]",
      "barrier": 89,
      "type": "substitution at carbon"
    },
    {
      "product": "C=CC([O-])(CCl)COC(C)=O",
      "barrier": 260
    },
    {
      "product": "C=COC(C)=O.O=[C-]CCCl",
      "barrier": 334,
      "type": "substitution at carbon"
    }
  ]
}

* * *

{
  "reactant": "CC(=O)/C=C\\Br.[N-]=[N+]=[N-]",
  "reactions_kj_mol": [
    {
      "product": "CC(=O)/C=C\\N=[N+]=[N-].[Br-]",
      "barrier": 33,
      "type": "substitution at carbon"
    },
    {
      "product": "C=C([O-])/C=C\\Br.[N-]=[N+]=N",
      "barrier": 82,
      "type": "hydrogen transfer between molecules"
    },
    {
      "product": "CC(=O)/C=C/N=[N+]=[N-].[Br-]",
      "barrier": 107,
      "type": "substitution at carbon"
    },
    {
      "product": "CC1(/C=C\\Br)N=N[N-]O1",
      "barrier": 121,
      "type": "[3+2] cycloaddition"
    }
  ]
}

* * *

{
  "reactant": "CC(=O)/C=C/CF.[N-]=[N+]=[N-]",
  "reactions_kj_mol": [
    {
      "product": "C/C([O-])=C/C(CF)N=[N+]=[N-]",
      "barrier": 46,
      "type": "addition"
    },
    {
      "product": "CC(=O)[C@@H]1N=N[N-][C@H]1CF",
      "barrier": 50,
      "type": "[3+2] cycloaddition"
    },
    {
      "product": "C/C([O-])=C/C=C\\F.[N-]=[N+]=N",
      "barrier": 78,
      "type": "hydrogen transfer between molecules"
    },
    {
      "product": "CC1(/C=C/CF)N=N[N-]O1",
      "barrier": 122,
      "type": "[3+2] cycloaddition"
    },
    {
      "product": "CC(=O)[C@@H]1[N-][C@H]1CF.N#N",
      "barrier": 154
    }
  ]
}

* * *

{
  "reactant": "C=CC(C)=O.[N-]=[N+]=[N-]",
  "reactions_kj_mol": [
    {
      "product": "CC(=O)C1CN=N[N-]1",
      "barrier": 70,
      "type": "[3+2] cycloaddition"
    },
    {
      "product": "C=CC1(C)[N-]N=NO1",
      "barrier": 134,
      "type": "[3+2] cycloaddition"
    },
    {
      "product": "C=CC1(C)[N-]O1.N#N",
      "barrier": 248
    },
    {
      "product": "C=CN=[N+]=[N-].C[C-]=O",
      "barrier": 308,
      "type": "substitution at carbon"
    }
  ]
}

* * *

{
  "reactant": "CC(=O)/C=C\\C(F)(F)F.[BH4-]",
  "reactions_kj_mol": [
    {
      "product": "B.C/C([O-])=C/CC(F)(F)F",
      "barrier": 62,
      "type": "hydrogen transfer between molecules"
    }
  ]
}

* * *

{
  "reactant": "CC(=O)/C=C/C(C)=O.[BH4-]",
  "reactions_kj_mol": [
    {
      "product": "B.CC(=O)C/C=C(/C)[O-]",
      "barrier": 70,
      "type": "hydrogen transfer between molecules"
    },
    {
      "product": "C=C(O)/C=C/C(C)=O.[BH4-]",
      "barrier": 149
    },
    {
      "product": "[BH3-]C(C)(O)/C=C/C(C)=O",
      "barrier": 186,
      "type": "addition"
    },
    {
      "product": "CC(=O)[C@@H]1[BH2-][C@H]1C(C)=O.[H][H]",
      "barrier": 193
    },
    {
      "product": "C.[BH3-]C(=O)/C=C/C(C)=O",
      "barrier": 228
    },
    {
      "product": "B.C.C/C([O-])=C\\C=C=O",
      "barrier": 310,
      "type": "loss of methane"
    }
  ]
}